Calculated reactions, lowest barriers found (electronic energies, gas phase; products apart; machine-learned potential, ±0.5 kcal/mol)

Reactions of CC(O)(F)C(O)O
- CC(=O)C(O)O.F: barrier 45.1 kcal/mol; reaction energy 12.3 kcal/mol  (loss of hydrogen fluoride)
- CC(O)(F)C=O.O: barrier 45.4 kcal/mol; reaction energy 14.2 kcal/mol  (loss of water)
- C=C(O)C(O)O.F: barrier 63.5 kcal/mol; reaction energy 23.8 kcal/mol  (loss of hydrogen fluoride)
- C=C(F)C(O)O.O: barrier 80.1 kcal/mol; reaction energy 28.6 kcal/mol  (loss of water)